Isomers by computed energy, kcal/mol (electronic energies, gas phase; best shapes found; from a machine-learned potential, ±0.6 kcal/mol)

| isomer | energy |
|---|---|
| CC[C@@]1(CO)OC(=O)[C@@H]1N | 0 |
| N[C@@]1(C=O)CC[C@]1(O)CO | 18 |
| CCC(O)(CO)C(N)=C=O | 23 |
| CCC1(CO)OC(O)=C1N | 34 |

---

| isomer | energy |
|---|---|
| S[C@H]1O[C@@H](Cl)N2C=NO[C@@H]12 | 0 |
| Cl[C@@H]1OSC[C@@H]2ON=CN12 | 6 |
| O[C@@H](Cl)N1C=NO[C@H]1C=S | 6 |
| O/C(Cl)=N/C=N\O/C=C/S | 11 |

---

| isomer | energy |
|---|---|
| CCC(C)(Br)CC(C)=S | 0 |
| CC[C@@](C)(Br)[C@@]1(C)CS1 | 0 |
| CCC(C)(Br)/C(C)=C\S | 5 |

---

| isomer | energy |
|---|---|
| C/[O+]=C/COCC(F)F | 0 |
| COC/C=[O+]/CC(F)F | 3 |
| COCCOC[C+](F)F | 36 |

---

| isomer | energy |
|---|---|
| O=C(Cl)CCCCl | 0 |
| ClC1(Cl)CCCO1 | 13 |
| C=CCC(O)(Cl)Cl | 20 |
| OCCC=C(Cl)Cl | 27 |

---

| isomer | energy |
|---|---|
| C/N=C1\C[C@@H](Cl)[C@@H]1C | 0 |
| C=N/C(=C\C)CCCl | 0 |
| CNC1=C(C)C(Cl)C1 | 3 |

---

| isomer | energy |
|---|---|
| CC1=CCC(C)=C1 | 0 |
| CC1=CC=C(C)C1 | 0 |
| CC1=CC=CC1C | 2 |
| CC1=CC(C)C=C1 | 3 |
| CC1=C[C@@H]2C[C@@H]2C1 | 13 |

---

| isomer | energy |
|---|---|
| C=C(C)OCN(N)C(=O)CC | 0 |
| C[C@@H]1C[C@H](C)OCN2N[C@]12O | 13 |
| C=C(C)OCNN/C(O)=C\C | 25 |
| C=C(C)OCN1NC1(O)CC | 28 |

---

| isomer | energy |
|---|---|
| C=C1SC(=O)C1(F)CC | 0 |
| C=C=C(F)C(=S)OCC | 35 |
| CC1=C(F)[C@@]2(O[C@H]2C)S1 | 35 |
| C=C1SC(OCC)=C1F | 35 |

---

| isomer | energy |
|---|---|
| [OH+]=CCOC(F)(F)F | 0 |
| OC/C=[O+]/C(F)(F)F | 15 |
| OCC(F)[O+]=C(F)F | 16 |
| FC(F)(F)[OH+]C1CO1 | 39 |